Ring closure (ring of 6), calculated (gas phase, no zero-point energy; from a machine-learned potential, ±0.6 kcal/mol)

reaction energy, barrier in kcal/mol
C#C/N=C(\C#C)CC | CCC1=C=CC=C=N1 | -6 | 22
C=C=C=C(N)/N=C(/F)Cl | NC1=NC(F)(Cl)CC#C1 | 5 | 28
C=C=C=C(C)N=C | CC1=NCCC#C1 | 8 | 32
CO/C(C#CO)=N/C(=O)O | COC1=C=C(O)OC(O)=N1 | 6 | 17
C=C=N/C(=N\C=N)OC | C=C1N=C(OC)N=CN1 | -37 | 18
C=CC1=C(C#CC#N)SC1 | N#CC1=C=C2SCC2=CC1 | 15 | 36
C#C[C@@H](F)O[C@H](O)NO | OC1OC(F)[C-]=C[NH+]1O | 31 | 37